Calculated barriers (electronic energies, gas phase; relative to separate molecules; machine-learned potential)

Start: C=CC=C.NCCC(=O)F

| product | barrier (kJ/mol) | kind |
|---|---|---|
| C=CC(F)CC(=O)CCN | 219 ± 3 |  |
| C=C=CCC(O)(F)CCN | 232 ± 3 | addition |
| C=C/C=C/C(=O)CCN.F | 268 ± 3 |  |
| C=CC=C.NC/C=C(/O)F | 307 ± 3 | hydrogen shift, carried by another molecule |
| C=CCCC(N)CC(=O)F | 356 ± 3 | addition |

---

Start: C=[N+](C)[O-].O=C(F)CCl

| product | barrier (kJ/mol) | kind |
|---|---|---|
| C=[N+]([O-])CC(O)(F)CCl | 98 ± 3 | addition |

---

Start: C#CN(O)C(C)=O

| product | barrier (kJ/mol) | kind |
|---|---|---|
| C=C=NO.C=C=O | 222 ± 2 | loss of ketene |
| CC(=O)N=C=CO | 239 ± 9 | [1,3] shift of a group |
| C=C=[N+]([O-])C(C)=O | 253 ± 2 | [1,4] hydrogen shift |
| CC1(O)N=C=CO1 | 294 ± 2 |  |
| C#CN(O)C(=C)O | 311 ± 2 | [1,3] hydrogen shift |

---

Start: C#CCC(=O)F.O=[O+][O-]

| product | barrier (kJ/mol) | kind |
|---|---|---|
| O=C(F)CC1=COOO1 | 33 ± 3 | [3+2] cycloaddition |
| C#CC(OOO)C(=O)F | 102 ± 9 | addition |

---

Start: CCCN=C=C=NO/C=C\N

| product | barrier (kJ/mol) | kind |
|---|---|---|
| CCC/N=C(\C#N)O/C=C\N | 26 ± 3 | [1,3] shift of a group |
| C=CC.N#C/C=N/O/C=C\N | 132 ± 3 | loss of propene |
| CC/C=N\[C]/C=N\O/C=C\N | 191 ± 4 | [1,4] hydrogen shift |

---

Start: CSN=C=C=O.F[C@@H]1CN2N[C@H]12

| product | barrier (kJ/mol) | kind |
|---|---|---|
| CS/N=C/C(=O)N1[C@@H]2[C@H](F)CN21 | 100 ± 4 | addition |
| CS/N=C/C(=O)[C@@H]1[C@@H](F)[C@H]2NN21 | 166 ± 9 | addition |